Calculated reactions, lowest barriers found (electronic energies, gas phase; reactants and products apart; closed-shell steps only; from a machine-learned potential)

Reactions of C[C@@H]1CN[Si@]1(F)S

| product | barrier (kcal/mol) | reaction energy (kcal/mol) | kind |
|---|---|---|---|
| C[C@@H]1C[NH2+][Si@]1(F)[S-] | 28.5 ± 0.5 | 0.4 ± 0.5 | [1,3] hydrogen shift |
| CCCN[Si](F)=S | 47.4 ± 0.5 | -3.8 ± 0.5 |  |
| C=CC.N=[Si](F)S | 50.7 ± 0.5 | 47.5 ± 0.5 | retro-[2+2] cycloaddition |
| C[C@H](C=N)[Si@H](F)S | 77.4 ± 0.5 | 19.8 ± 0.5 |  |


Reactions of CC=O.[SiH4]

| product | barrier (kcal/mol) | reaction energy (kcal/mol) | kind |
|---|---|---|---|
| CCO[SiH3] | 35.3 ± 0.3 | -40.7 ± 0.3 | addition |
| C=CO[SiH3].[H][H] | 44.3 ± 0.3 | -6.2 ± 0.3 |  |
| O=CC[SiH3].[H][H] | 77.2 ± 0.3 | 5.1 ± 0.3 |  |


Reactions of F.O=CCCF

| product | barrier (kcal/mol) | reaction energy (kcal/mol) | kind |
|---|---|---|---|
| OC(F)CCF | 33.0 ± 0.4 | -13.1 ± 0.4 | addition |
| O=C(F)CCF.[H][H] | 62.3 ± 0.4 | 3.9 ± 0.4 |  |
| CCF.O=CF | 66.9 ± 0.4 | -4.1 ± 0.4 |  |


Reactions of CC#CCC(=O)C(C)=O

| product | barrier (kcal/mol) | reaction energy (kcal/mol) | kind |
|---|---|---|---|
| CC#C/C=C1/OC1(C)O | 50.2 ± 0.4 | 30.8 ± 0.4 |  |
| C=C=C(C)C(=O)C(C)=O | 56.0 ± 0.4 | -1.4 ± 0.4 | [1,3] shift of a group |
| CC(=O)c1ccc(C)o1 | 56.9 ± 0.4 | -36.2 ± 0.4 |  |
| CC(=O)C1C=C=C(C)O1 | 64.1 ± 0.4 | 34.5 ± 0.4 |  |
| CC#C/C=C(/O)C(C)=O | 69.2 ± 0.4 | -1.8 ± 0.4 | [1,3] hydrogen shift |
| CC#C/C=C(\O)C(C)=O | 70.8 ± 0.4 | -2.9 ± 0.4 | [1,3] hydrogen shift |
| C=C(O)C(=O)CC#CC | 71.7 ± 0.4 | 4.2 ± 0.4 | [1,3] hydrogen shift |
| CC#CC=C=O.CC=O | 84.9 ± 2.1 | 27.9 ± 0.4 | loss of acetaldehyde |


Reactions of CCC1OCCC1=O

| product | barrier (kcal/mol) | reaction energy (kcal/mol) | kind |
|---|---|---|---|
| C=C.OC1=COCC1 | 64.2 ± 0.3 | 43.6 ± 0.3 | loss of ethylene |
| C=CC(=O)C(O)CC | 71.8 ± 0.3 | 7.4 ± 0.3 |  |
| C/C=C/C(=O)CCO | 72.2 ± 0.3 | 5.2 ± 0.3 |  |
| CCC1OCC=C1O | 78.3 ± 0.3 | 12.1 ± 0.3 | [1,3] hydrogen shift |
| CCC(=O)C(=O)CC | 80.4 ± 2.0 | -4.6 ± 0.3 |  |
| CCC1=C(O)CCO1 | 81.5 ± 0.3 | 12.5 ± 0.3 | [1,3] hydrogen shift |
| CC[C@@H]1OC[C@H]1C=O | 85.8 ± 2.0 | 24.0 ± 0.3 |  |


Reactions of CSC(=O)CN

| product | barrier (kcal/mol) | reaction energy (kcal/mol) | kind |
|---|---|---|---|
| COC(=S)CN | 63.8 ± 0.4 | 14.5 ± 0.4 | [1,3] shift of a group |
| CS.NC=C=O | 65.8 ± 0.5 | 40.7 ± 0.4 | loss of methanethiol |
| CSC1(O)CN1 | 67.8 ± 0.4 | 30.6 ± 0.4 |  |
| CS/C(O)=C\N | 70.3 ± 0.5 | 16.9 ± 0.4 | [1,3] hydrogen shift |
| C[NH2+]CC(=O)[S-] | 72.9 ± 0.5 | 16.2 ± 0.5 | [1,4] shift of a group |
| CS.O=C1CN1 | 76.1 ± 0.4 | 48.9 ± 0.4 | loss of methanethiol |
| C[SH]1=[NH+]CC=1[O-] | 77.3 ± 0.4 | 70.1 ± 0.4 |  |
| C=S.NCC=O | 121.8 ± 0.4 | 39.9 ± 0.4 |  |


Reactions of C#CCC(=O)Cc1ccc(Cl)cc1

| product | barrier (kcal/mol) | reaction energy (kcal/mol) | kind |
|---|---|---|---|
| O=C1C=C=CC2(C=CC(Cl)=CC2)C1 | 77.0 ± 0.9 | 38.9 ± 0.9 |  |
| O=C1C=C=CC2CC(Cl)=CC=C2C1 | 78.6 ± 0.9 | 21.1 ± 0.9 |  |


Reactions of Br.O=CCc1ccco1

| product | barrier (kcal/mol) | reaction energy (kcal/mol) | kind |
|---|---|---|---|
| OC(Br)Cc1ccco1 | 17.5 ± 0.6 | -13.8 ± 0.6 | addition |
| O=CCC1(Br)C=CCO1 | 20.1 ± 0.6 | -2.8 ± 0.6 | addition |
| O=CC[C@@H]1C=C[C@@H](Br)O1 | 24.3 ± 0.6 | -3.5 ± 0.6 | addition |
| O=CC[C@@H]1OC=C[C@H]1Br | 30.5 ± 0.6 | -2.8 ± 0.7 | addition |